Calculated reactions (gas phase, electronic energies; relative to separate molecules; from a machine-learned potential)

reaction, barrier (kcal/mol)
C=[N+](C)[O-].CC(C)(C)C#N>>CN1CN=C(C(C)(C)C)O1  14.1 ± 0.7
C=[N+](C)[O-].C[Si](C)(C)C#N>>CN1CN=C([Si](C)(C)C)O1  15.3 ± 0.7
C=[N+](C)[O-].C[Si](C)(C)C#N>>C=[N+]([O-])C/N=C/[Si](C)(C)C  41.0 ± 0.9
C=[N+](C)[O-].C[Si](C)(C)C#N>>CC1=NCN(C)O[Si]1(C)C  57.9 ± 0.7
C=[N+](C)[O-].N#CC(F)F>>CN1CN=C(C(F)F)O1  8.9 ± 0.6
C=[N+](C)[O-].N#CC(F)F>>C=[N+](C)/N=C(\[O-])C(F)F  42.0 ± 0.7
C=[N+](C)[O-].N#CC(F)F>>CN(C)OC(F)(F)C#N  43.2 ± 2.1